Loss of propene, calculated (gas phase, electronic energies; closed-shell steps only; machine-learned potential, ±0.6 kcal/mol)

(barrier; kcal/mol)
- C=CCN(C#[O+])[BH-](C)C → C=CC.CB(C)N=C=O: 26.4
- CCCB(C)C → C=CC.CBC: 32.7
- CCCOP(C)(=O)OC → C=CC.COP(C)(=O)O: 48.6
- C=CP(CO)C(C)C → C/C=P/CO.C=CC: 54.8
- CC(C)C=C=C1CCCC1 → C#CC1CCCC1.C=CC: 61.4
- CCCC(C)(Cl)C(=O)NC=N → C/C(Cl)=C(/O)NC=N.C=CC: 76.0